Calculated reactions and barriers (electronic energies, gas phase; reactants and products apart; machine-learned potential, ±0.4 kcal/mol)

OCC[OH:1].[CH:2]#[N:3]>>OCC[O:1][CH:2]=[NH:3]
broken O1–H4; formed O1–C2, H4–N3
reaction energy -13.7 kcal/mol   barrier 52.7 kcal/mol

N#[CH:3].OC[CH2:1][OH:2]>>N#[C:3][CH2:1]CO.[OH2:2]
broken C1–O2, C3–H4; formed C1–C3, O2–H4
reaction energy -18.1 kcal/mol   barrier 76.3 kcal/mol

OC[CH2:1][OH:2].[CH:3]#[N:4]>>OC[CH2:1]/[N:4]=[CH:3]\[OH:2]
broken C1–O2; formed C1–N4, O2–C3
reaction energy -16.7 kcal/mol   barrier 77.7 kcal/mol

OCC[OH:1].[CH:2]#[N:3]>>OCC[O:1][N:3]=[CH2:2]
broken O1–H4; formed O1–N3, H4–C2
reaction energy 24.3 kcal/mol   barrier 87.2 kcal/mol

OC[CH2:1]O.[CH:2]#[N:3]>>OC[CH:1](O)[CH:2]=[NH:3]
broken C1–H4; formed C1–C2, H4–N3
reaction energy -13.3 kcal/mol   barrier 93.2 kcal/mol